Loss of formaldehyde, calculated reaction energy and barrier (gas phase, no zero-point energy; products apart, ions in contact; closed-shell steps only; machine-learned potential)

(reaction energy, barrier; eV)
COC(=S)OCO → C=O.COC(=O)S: 0.49 ± 0.02, 1.04 ± 0.02
CP(CO)C(=O)C(C)(C)S → C/P=C(\O)C(C)(C)S.C=O: 1.29 ± 0.03, 1.57 ± 0.03
CC(CO)C(=O)C#N → C/C=C(\O)C#N.C=O: 1.10 ± 0.02, 1.71 ± 0.02
O=CC(O)CO → C=O.O/C=C\O: 1.30 ± 0.01, 1.78 ± 0.01
O=CC(O)CO → C=O.O/C=C/O: 1.51 ± 0.01, 1.93 ± 0.01
COC(CF)C(=N)OCN → C=O.COC(CF)C(=N)N: 0.62 ± 0.03, 2.26 ± 0.03
CCS[C@H](OC)[C@H]1CC=NC1 → C=O.CC[SH+][CH-]C1CC=NC1: 3.02 ± 0.03, 3.18 ± 0.03
COCCP(C)(C)=O → C=O.CCP(C)(C)=O: 0.42 ± 0.02, 3.83 ± 0.09
NC/C=C(\O)C(CN)CO → C=O.NC/C=C(\O)CCN: 0.89 ± 0.03, 4.04 ± 0.03
CC(/C=C\Cl)CCO → C=O.CC(C)/C=C\Cl: 0.85 ± 0.02, 4.11 ± 0.02
C[C@H](S)[C@@](C)(N)[C@H](C)CCO → C=O.CC(C)[C@](C)(N)[C@H](C)S: 0.72 ± 0.03, 4.12 ± 0.03
COCOC[S+](C)OC(C)(C)C → C=O.COC[S+](C)OC(C)(C)C: 0.48 ± 0.04, 4.16 ± 0.04
CC(=O)C[C@H](O)[C@@H](O)C=O → C=O.CC(=O)CC(O)C=O: 1.06 ± 0.02, 4.64 ± 0.02
CC(F)(CO)S/C(N)=N/O → C=O.CC(F)S/C(N)=N/O: 0.96 ± 0.03, 4.84 ± 0.03